Calculated reactions (gas phase, electronic energies; relative to the pair in contact; machine-learned potential)

product, barrier (kcal/mol)

C=[N+]([O-])[O-].N#CBr
C=[N+]([O-])OC#N.[Br-]	18.5 ± 0.5
N#CC[N+](=O)[O-].[Br-]	19.3 ± 0.5

C=[N+]([O-])[O-].CS(=O)(=O)CC=O
C=[N+]([O-])O.CS(=O)([O-])=CC=O	9.3 ± 0.8
CS(=O)(=O)CC([O-])OCN=O	24.8 ± 0.8

C=[N+]([O-])[O-].COCS(C)(=O)=O
C=[N+]([O-])OCOC.CS(=O)[O-]	28.3 ± 0.8
C=[N+]([O-])OC.CS(=O)(=O)C[O-]	31.4 ± 0.8

O.[NH+]#CC[SiH3]
[NH2+]=CC[SiH2]O	47.4 ± 0.3
[H][H].[NH+]#CC[SiH2]O	52.6 ± 0.3